Calculated start, saddle point and product (gas phase, electronic energies; from a machine-learned potential, ±0.6 kcal/mol)

COCC1C=[NH+]C(C#N)=C1 → C=[O+]CC1C=C(C#N)NC1 ([1,5] hydrogen shift)

Start (Å)
C 1.199 0.100 0.047
C 0.899 -1.261 -0.501
C 0.380 -1.132 -1.728
N 0.319 0.267 -2.038
C 0.771 0.983 -1.067
C -0.082 -2.074 -2.682
N -0.465 -2.808 -3.492
H 2.269 0.232 0.238
H 1.071 -2.190 0.016
H -0.051 0.631 -2.909
H 0.788 2.061 -1.109
C 0.423 0.457 1.324
O -0.925 0.474 0.956
C -1.783 0.732 2.065
H 0.633 -0.291 2.095
H 0.757 1.433 1.692
H -2.799 0.693 1.691
H -1.582 1.719 2.484
H -1.646 -0.028 2.835

Saddle point (Å), 33.2 kcal/mol above the start
C 0.972 -0.055 0.275
C 0.678 -1.266 -0.561
C 0.110 -0.853 -1.707
N -0.018 0.534 -1.755
C 0.193 1.051 -0.448
C -0.292 -1.642 -2.824
N -0.645 -2.259 -3.737
H 2.044 0.171 0.248
H 0.966 -2.277 -0.329
H -0.658 0.969 -2.399
H 0.644 2.040 -0.431
C 0.663 -0.167 1.772
O -0.778 -0.279 1.899
C -1.437 0.789 1.740
H 1.069 -1.071 2.209
H 0.991 0.714 2.322
H -2.501 0.675 1.572
H -0.827 1.172 0.079
H -0.999 1.752 1.993

Product (Å), +31.1 kcal/mol from the start
C 0.997 -0.014 0.223
C 0.560 -1.219 -0.572
C 0.141 -0.777 -1.769
N 0.231 0.606 -1.909
C 0.369 1.153 -0.564
C -0.299 -1.576 -2.868
N -0.688 -2.203 -3.759
H 2.091 0.073 0.209
H 0.708 -2.249 -0.297
H -0.437 1.047 -2.523
H 0.983 2.049 -0.556
C 0.654 -0.043 1.695
O -0.792 -0.400 1.838
C -1.640 0.461 2.091
H 1.149 -0.849 2.226
H 0.796 0.910 2.201
H -2.674 0.130 2.121
H -0.621 1.409 -0.152
H -1.355 1.493 2.287

Bond lengths, start to saddle to product (Å; atoms in order): C14–H18 1.09, 1.81, 2.64; C5–H18 4.32, 1.15, 1.10


NO[C@H]1C(=O)C[C@@H]1F → N.O=C1CC(F)C1=O (loss of ammonia)

Start (Å)
N 0.326 -2.517 0.257
O 0.569 -1.231 0.858
C 0.362 -0.270 -0.126
C -1.073 0.178 -0.435
O -2.129 -0.387 -0.436
C -0.640 1.644 -0.472
C 0.620 1.185 0.289
F 1.806 1.720 -0.143
H -0.622 -2.753 0.542
H 0.942 -3.125 0.784
H 0.899 -0.500 -1.052
H -1.297 2.369 -0.004
H -0.383 1.957 -1.484
H 0.545 1.320 1.367

Saddle point (Å), 51.6 kcal/mol above the start
N 0.061 2.103 -1.038
O -0.777 1.557 -0.018
C -0.140 0.282 0.138
C 0.632 -0.184 1.269
O 1.222 0.302 2.208
C 0.343 -1.640 0.826
C -0.744 -1.056 -0.108
F -0.705 -1.495 -1.432
H -0.495 2.319 -1.864
H 0.534 2.930 -0.680
H 0.647 1.072 -0.997
H -0.030 -2.269 1.631
H 1.148 -2.135 0.291
H -1.763 -1.224 0.236

Product (Å), -33.8 kcal/mol from the start
N 0.838 1.277 -1.205
O -1.588 1.536 0.698
C -0.931 0.542 0.721
C 0.419 0.078 1.361
O 1.180 0.539 2.152
C 0.299 -1.272 0.624
C -1.097 -0.884 0.118
F -1.282 -0.919 -1.240
H 0.138 1.157 -1.927
H 0.753 2.229 -0.868
H 1.743 1.202 -1.652
H 0.345 -2.142 1.271
H 1.028 -1.351 -0.179
H -1.911 -1.431 0.591

Bond lengths, start to saddle to product (Å; atoms in order): N1–O2 1.44, 1.43, 3.09; C3–H11 1.09, 1.59, 3.64; N1–H11 2.47, 1.19, 1.01